Isomers, calculated energies in kJ/mol (gas phase, no zero-point energy; best shapes found)

CCCO[Si](C)(C)C < CC(O)C[Si](C)(C)C < C[Si](C)(C)CCCO
0, 97 ± 2, 114 ± 2

---

CP(C)C(CO)Cc1ccc(F)cc1 < CP(C)[C@@H]1CO[C@H]2C=C(F)C=C[C@@H]2C1 < CP(C)[C@@H]1CO[C@@]2(C=CC(F)=CC2)C1
0, 89 ± 4, 94 ± 4

---

CS(=O)(=O)C(CO)CO < CS(=O)(O)=C(CO)CO < C=S(=O)(O)C(CO)CO < CS(=O)(=CCO)OCO
0, 173 ± 3, 197 ± 3, 212 ± 3

---

CC(=O)N1CC(CO)CC1=N < CC(=O)NCC(CO)CC#N < C/C(O)=N\CC(CO)CC#N < CC1=NCC(CO)CC(=N)O1 < C=C(O)NCC(CO)CC#N
0, 3 ± 3, 58 ± 3, 69 ± 3, 113 ± 3

---

C=C(C)C(CO)CCCO < CC/C=C(\CO)CCCO < C=CCC(CO)CCCO < OCCCC(CO)C1CC1
0, 6 ± 2, 17 ± 2, 35 ± 2

---

NCC1(C(N)=O)OP1 < N=C(O)/C(CN)=[PH+]/[O-] < N=C(O)C1(CN)OP1 < N=C=C(CN)OPO
0, 19 ± 2, 56 ± 2, 63 ± 2

---

C[C@@H]1C[Si@H](N)CN1C < C=CC[SiH](N)CNC < CC(C)N(C)C[SiH]=N < CC1C[Si-](N)C[NH+]1C
0, 66 ± 2, 196 ± 2, 212 ± 2

---

C=C(C)C(Cl)CC < C=C(C)CCCCl < CC1(C)CCC1Cl < CC1(C)CC(Cl)C1
0, 7 ± 2, 10 ± 2, 13 ± 2

---

C=CC[C@@H]1C=C(NC)[C@H]1OC < CNC1=C[C@@]2(C[C@@H]2C)[C@@H]1OC < C=CCC1=C[C@H](NC)[C@H]1OC < CNC(=C\OC)/C=C1/CC1C
0, 26 ± 3, 27 ± 3, 36 ± 3

---

C=C1C(C)=CC[SiH]1Cl < CC1=C(C)[SiH](Cl)C=C1 < CC1=CC[Si](Cl)=C1C < CC1=CC=[Si](Cl)C1C < C#C[SiH](Cl)/C(C)=C/C
0, 8 ± 2, 101 ± 2, 112 ± 3, 118 ± 2